Calculated relative energies of isomers, kcal/mol (electronic energies, gas phase; best shapes found; ±0.6 kcal/mol)

O=C=NC1=NCC=C1 < O=C=NC1=NC=CC1 < O=C=NC1=N[C@@H]2C[C@H]12 < O=C=N[C@]12C[C@H]1C=N2
0.0, 2.0, 46.4, 54.0

---

FC1=NCC=C1 < FC1=CCN=C1 < C#CC(F)N=C < C=NC=C=CF < C#C[C-](F)[NH+]=C
0.0, 8.2, 46.9, 49.6, 74.1

---

N#CC1=C(O)OC(=O)C1 < N#C/C(=C\C=O)C(=O)O < N#C/C(=C/C=O)C(=O)O < N#CC(C=C=O)=C(O)O < N#CC1(C(=O)O)CC1=O
0.0, 8.4, 10.8, 24.2, 28.3

---

COB1OBCCCS1 < COB1OCBCCS1 < C=CBCOB(S)OC < COBOCBCC=S
0.0, 45.3, 53.2, 80.0